Retro-[4+2] cycloaddition: 12 computed examples (gas phase, electronic energies; products apart; closed-shell steps only)

(barrier, reaction energy; kJ/mol)
CC1=C=CC(=N)OC1 | C#CC(=C)C.N=C=O | 118 ± 2 | -76 ± 2
C=NC1CSC=C(Cl)O1 | C=CN=C.O=C(Cl)C=S | 148 ± 3 | 106 ± 3
OC=C=C1C=C=CCO1 | C#CC=C.O=C=C=CO | 125 ± 2 | -43 ± 2
FC1=C(Br)CSC(=S)C1=S | C=C(Br)C(F)=C=S.S=C=S | 224 ± 3 | 89 ± 3
OCC1=C=CC(O)CC1 | C#CC(=C)CO.C=CO | 210 ± 2 | 65 ± 2
CC1=C(ON)COC(N)C1 | C=C(C)C(=C)ON.NC=O | 350 ± 9 | 39 ± 3
N[C@@H]1CC[C@@H]2C(O)=C21 | C=C.N/C=C1C=C/1O | 215 ± 2 | 149 ± 2
O=C1ON=CC(O)(O)O1 | O=C=O.O=NC=C(O)O | 137 ± 3 | 7 ± 3
C=C(C)C1=C=C(Cl)SCN1 | C=C(C)C(=N)C#CCl.C=S | 185 ± 3 | 117 ± 3
OCC1=C=CC(O)CC1 | C=C.O/C=C\C#CCO | 187 ± 2 | 54 ± 2
C#CC1CCC=C(Cl)C1=O | C#CC=C.C=CC(Cl)=C=O | 311 ± 3 | 226 ± 3
C=C(C)C1=C=C(Cl)SCN1 | C=C(C)C#CC(=S)Cl.C=N | 134 ± 3 | 83 ± 3